Isomers, calculated energies in kcal/mol (gas phase, electronic energies; best shapes found; ±0.6 kcal/mol)

| isomer | energy |
|---|---|
| Fc1ccc(Cl)s1 | 0.0 |
| FC1=C/C(=C/Cl)S1 | 31.1 |
| FC(=S)C=C=CCl | 34.4 |
| FC=C=CC(=S)Cl | 40.5 |
| FC1=CC1C(=S)Cl | 60.1 |
| FC1=C(SCl)C=C1 | 75.2 |

---

| isomer | energy |
|---|---|
| C=c1nnc(=C=O)o1 | 0.0 |
| O=C=C=N/N=C1/CO1 | 48.2 |
| O=C1C[C@]23N=N[C@]12O3 | 70.7 |

---

| isomer | energy |
|---|---|
| C[SiH2][C@H]1C[C@H](C)P[C@H]1C | 0.0 |
| CCP1[C@H](C)[C@@]1(C)[SiH2]C | 10.4 |
| C=C([SiH2]C)C(C)PCC | 17.0 |

---

| isomer | energy |
|---|---|
| C=C1CN1COC(=O)C#N | 0.0 |
| C=C1[C@H]2N1CO[C@]2(O)C#N | 0.8 |
| C=C1C(C(=O)C#N)N1CO | 7.9 |

---

| isomer | energy |
|---|---|
| CCSC(=C\O)/N=C(/C)CC | 0.0 |
| C=C(CC)/N=C(/CO)SCC | 1.8 |
| C=C(CC)N/C(=C/O)SCC | 4.5 |

---

| isomer | energy |
|---|---|
| COCc1ccc(NC(C)=O)s1 | 0.0 |
| COCc1ccc(/N=C(\C)O)s1 | 9.8 |
| COCc1ccc(/N=C(/C)[O-])[sH+]1 | 59.5 |

---

| isomer | energy |
|---|---|
| O=CC1(F)CP1 | 0.0 |
| C=C(F)C(=O)P | 0.0 |
| O=C/C(F)=C/P | 0.6 |
| O=C=C(F)CP | 15.5 |

---

| isomer | energy |
|---|---|
| C[C@H]1N[C@@H]1C=O | 0.0 |
| CC1OCC1=N | 6.4 |
| C[C@H]1N[C@@]12CO2 | 31.9 |
| CC1[NH+]=C1C[O-] | 75.2 |

---

| isomer | energy |
|---|---|
| C=CCc1ccc(C(C)=O)s1 | 0.0 |
| CC(=O)c1ccc(C2CC2)s1 | 4.9 |
| C=C(O)c1ccc(C2CC2)s1 | 18.8 |
| CC(=O)C12C=CC(=CCC1)S2 | 50.1 |

---

| isomer | energy |
|---|---|
| C[C@H]1N(C)[C@@H]2COP1C2 | 0.0 |
| C=CP1CC(NC)CO1 | 15.7 |
| C[C@@H]1PC[C@@H](C=O)N1C | 19.6 |
| C[C@@H]1P=C[C@@H](CO)N1C | 26.0 |